Computed reactions, easiest found (gas phase, electronic energies; products apart)

Reactant: C=C(C)C(C)(F)CN
Product: C=N.CC(C)=C(C)F
Reaction energy: 23.4 ± 0.6 kcal/mol
Barrier: 52.6 ± 0.6 kcal/mol

Reactant: C=C(C)C(C)(F)CN
Product: C=C(C)C(=C)CN.F
Reaction energy: 15.5 ± 0.6 kcal/mol
Barrier: 55.1 ± 0.6 kcal/mol

Reactant: C=C(C)C(C)(F)CN
Product: C=C(C)/C(C)=C\N.F
Reaction energy: 10.3 ± 0.6 kcal/mol
Barrier: 58.5 ± 0.6 kcal/mol

Reactant: C=C(C)C(C)(F)CN
Product: CC1(F)CNC1(C)C
Reaction energy: 5.1 ± 0.6 kcal/mol
Barrier: 73.9 ± 0.6 kcal/mol

Reactant: C=C(C)C(C)(F)CN
Product: CC1(C)CC1(F)CN
Reaction energy: 10.7 ± 0.6 kcal/mol
Barrier: 81.7 ± 2.1 kcal/mol

Reactant: C=C(C)C(C)(F)CN
Product: C=C(C)C(C)F.C=N
Reaction energy: 25.7 ± 0.6 kcal/mol
Barrier: 104.0 ± 0.6 kcal/mol